Computed reactant, transition state and product (gas phase, no zero-point energy; from a machine-learned potential, ±0.6 kcal/mol)

FC[C@H]1OCNN2CO[C@H]12 → C=O.FCC1C=NNCO1 (retro-[2+2] cycloaddition)

Reactant (Å):
F -1.45 -1.50 -1.42
C -0.56 -0.69 -2.11
C 0.12 0.28 -1.16
O -0.78 1.28 -0.72
C -1.46 0.93 0.49
N -0.55 0.73 1.57
N 0.18 -0.50 1.31
C 1.56 -0.28 1.78
O 2.01 0.19 0.49
C 0.83 -0.45 -0.03
H 0.18 -1.33 -2.59
H -1.12 -0.13 -2.86
H 0.90 0.79 -1.73
H -2.06 0.03 0.36
H -2.09 1.79 0.70
H 0.10 1.51 1.54
H 2.04 -1.23 2.04
H 1.67 0.45 2.58
H 1.07 -1.47 -0.33

Transition state (Å), 35 kcal/mol above it:
F -1.63 -1.53 -1.40
C -0.70 -0.79 -2.12
C -0.01 0.21 -1.22
O -0.86 1.24 -0.80
C -1.47 0.97 0.46
N -0.50 0.80 1.51
N 0.35 -0.28 1.17
C 1.73 -0.25 1.79
O 2.44 0.40 0.81
C 0.70 -0.46 -0.09
H 0.02 -1.49 -2.56
H -1.23 -0.26 -2.91
H 0.79 0.67 -1.81
H -2.08 0.07 0.41
H -2.07 1.84 0.69
H 0.09 1.62 1.57
H 2.00 -1.31 1.94
H 1.66 0.24 2.76
H 1.35 -1.29 -0.29

Product (Å), at -9 kcal/mol:
F -1.61 -1.32 -1.42
C -0.75 -0.54 -2.17
C -0.12 0.55 -1.34
O -1.02 1.57 -0.95
C -1.64 1.22 0.28
N -0.71 1.05 1.36
N 0.46 0.37 1.07
C 2.36 -1.47 2.14
O 3.18 -1.44 1.26
C 0.66 0.04 -0.15
H 0.03 -1.19 -2.57
H -1.32 -0.10 -2.99
H 0.62 1.04 -1.99
H -2.19 0.29 0.15
H -2.33 2.02 0.54
H -0.50 1.87 1.90
H 1.43 -2.06 2.04
H 2.49 -0.93 3.08
H 1.54 -0.57 -0.35

Changing bonds at start, saddle and product (Å; atoms numbered as listed): N7–C8 1.47, 1.51, 2.85; O9–C10 1.44, 2.14, 3.25


CC1=C(/N=C(\C)N)C1 → C=C(N)/N=C1/CC1C ([1,5] hydrogen shift)

Reactant (Å):
C -0.70 -1.32 -0.93
C 0.55 -0.67 -1.47
N 1.13 -1.29 -2.54
N 1.13 0.36 -0.97
C 0.61 0.90 0.18
C -0.07 0.85 1.30
C -0.87 0.17 2.33
C 0.65 2.16 0.99
H -1.16 -1.96 -1.67
H -1.40 -0.56 -0.61
H -0.44 -1.93 -0.06
H 1.87 -0.77 -2.98
H 0.55 -1.84 -3.14
H -1.11 -0.85 2.04
H -0.32 0.13 3.28
H -1.80 0.71 2.52
H 1.55 2.41 1.54
H 0.07 3.02 0.67

Transition state (Å), 41 kcal/mol above it:
C -0.57 -1.26 -0.80
C 0.61 -0.76 -1.41
N 0.93 -1.07 -2.70
N 1.39 0.20 -0.86
C 0.89 0.69 0.24
C -0.28 0.63 0.97
C -0.81 0.02 2.22
C 0.53 1.97 0.88
H -1.26 -1.78 -1.45
H -0.91 0.00 -0.08
H -0.45 -1.72 0.17
H 1.46 -0.39 -3.21
H 0.29 -1.64 -3.22
H -1.03 -1.04 2.09
H -0.10 0.13 3.04
H -1.73 0.52 2.52
H 1.08 2.26 1.78
H 0.16 2.79 0.28

Product (Å), at 0 kcal/mol:
C 0.13 -1.98 -0.62
C 0.74 -1.02 -1.33
N 1.06 -1.12 -2.68
N 1.26 0.17 -0.77
C 0.54 0.81 0.04
C -0.72 1.02 0.76
C -1.09 0.18 1.96
C 0.48 2.00 0.88
H -0.18 -2.90 -1.09
H -1.55 1.37 0.16
H 0.00 -1.87 0.45
H 1.17 -0.23 -3.13
H 0.49 -1.76 -3.20
H -1.66 -0.69 1.67
H -0.19 -0.16 2.48
H -1.68 0.77 2.67
H 1.02 2.00 1.82
H 0.39 2.97 0.40

Bond lengths, start to saddle to product (Å; atoms in order): C1–H10 1.09, 1.49, 3.82; C6–H10 2.72, 1.37, 1.08


C[C@H]1C[C@]12C[C@@H]2C#N → C/C=C/[C@@H]1C[C@@H]1C#N

Reactant (Å):
C -1.62 -0.60 0.59
C -0.79 -0.28 -0.62
C -0.84 1.12 -1.08
C 0.44 0.54 -0.48
C 1.84 0.17 -0.75
C 1.38 0.44 0.69
C 1.12 -0.76 1.45
N 0.92 -1.81 1.86
H -2.20 -1.51 0.59
H -2.34 0.22 0.76
H -1.12 -0.52 1.55
H -0.69 -1.09 -1.34
H -0.85 1.37 -2.13
H -1.39 1.81 -0.48
H 2.04 -0.88 -0.94
H 2.55 0.87 -1.15
H 1.88 1.25 1.23

Transition state (Å), 57 kcal/mol above it:
C -2.52 0.51 -1.04
C -1.10 0.13 -0.76
C -0.58 0.15 0.56
C 0.67 -0.43 1.01
C 1.91 0.08 1.58
C 1.91 -0.76 0.29
C 2.17 -0.08 -0.96
N 2.32 0.48 -1.96
H -3.13 -0.36 -1.31
H -2.57 1.20 -1.88
H -2.98 0.99 -0.18
H -0.54 -0.38 -1.54
H -1.02 0.86 1.25
H -0.86 -0.90 1.03
H 2.35 -0.41 2.44
H 2.14 1.13 1.48
H 2.33 -1.76 0.35

Product (Å), at -30 kcal/mol:
C -2.30 0.91 -1.17
C -1.15 0.09 -0.69
C -0.70 0.10 0.56
C 0.45 -0.70 1.06
C 1.69 -0.03 1.55
C 1.74 -0.85 0.28
C 1.93 -0.18 -0.97
N 2.10 0.35 -1.99
H -3.08 0.28 -1.58
H -1.98 1.58 -1.97
H -2.72 1.51 -0.37
H -0.65 -0.53 -1.43
H -1.20 0.72 1.30
H 0.18 -1.60 1.61
H 2.20 -0.42 2.41
H 1.75 1.04 1.41
H 2.23 -1.82 0.33

Bond lengths, start to saddle to product (Å; atoms in order): C2–C4 1.48, 2.57, 2.50; C3–H14 1.08, 1.19, 2.18; C4–H14 2.20, 1.60, 1.08